Calculated reactions (gas phase, no zero-point energy; relative to separate molecules; products apart, ions in contact)

reactant: C=C(C[BH2:1])/[N:2]=[N:3]\C
product: C=C1C[BH:1][N:2]1[NH:3]C
bonds: broken B1–H4; formed B1–N2, N3–H4
barrier: 111 ± 2 kJ/mol
reaction energy: -162 ± 2 kJ/mol

reactant: C(C(=[CH2:2])/[N:3]=N\[CH3:4])[BH2:1]
product: C1C([CH3:2])=[N+:3](N=[CH2:4])[BH2-:1]1
bonds: broken C4–H5; formed B1–N3, C2–H5
barrier: 143 ± 2 kJ/mol
reaction energy: -135 ± 2 kJ/mol

reactant: BCC(/N=N\[CH3:2])=[CH2:1]
product: BC/C(=N/N=[CH2:2])[CH3:1]
bonds: broken C2–H3; formed C1–H3
barrier: 143 ± 2 kJ/mol
reaction energy: -81 ± 2 kJ/mol

reactant: BCC(/N=[N:2]\C)=[CH2:1]
product: BCC1=N[N:2](C)[CH2:1]1
bonds: formed C1–N2
barrier: 182 ± 2 kJ/mol
reaction energy: -12 ± 2 kJ/mol

* * *

reactant: ClC1([SH:1])CNC1.[C-]#[N+]C=[C:3]=[O:2]
product: [C-]#[N+]/C=[C:3](/[S:1]C1(Cl)CNC1)[OH:2]
bonds: broken S1–H4; formed S1–C3, H4–O2
barrier: 103 ± 3 kJ/mol
reaction energy: -109 ± 3 kJ/mol

reactant: ClC1([SH:1])CNC1.O=C=[CH:4][N+:3]#[C-:2]
product: ClC1([S:1][C:2]#[N:3])CNC1.O=C=[CH2:4]
bonds: broken S1–H5, N3–C4; formed S1–C2, H5–C4
barrier: 194 ± 3 kJ/mol
reaction energy: -113 ± 3 kJ/mol

* * *

reactant: C/C(N=[S:2])=C1\COC1=[CH2:1]
product: CC1=N[S:2][CH2:1]C2=C1CO2
bonds: formed C1–S2
barrier: 28 ± 9 kJ/mol
reaction energy: -108 ± 9 kJ/mol

reactant: C/C(=C1\COC1=[CH2:1])[N:2]=S
product: CC1=[N+:2]([S-])[CH2:1]C2=C1CO2
bonds: formed C1–N2
barrier: 112 ± 9 kJ/mol
reaction energy: +6 ± 9 kJ/mol

reactant: C=C1O[CH2:1]/C1=C(\C)N=[S:2]
product: C=C1O[CH:1]=C1/C(C)=N/[SH:2]
bonds: broken C1–H3; formed S2–H3
barrier: 272 ± 9 kJ/mol
reaction energy: -33 ± 9 kJ/mol

* * *

reactant: C[C@@]1(Cl)OC[B:1]2[O:2][O:3][C@@H:4]12
product: CC(Cl)(OC[B:1]=[O:2])[CH:4]=[O:3]
bonds: broken B1–C4, O2–O3
barrier: 28 ± 3 kJ/mol
reaction energy: -362 ± 3 kJ/mol

* * *

reactant: C=C(N)[N:1]1C=C[CH2:2]1
product: C=C(N)/[N:1]=C/C=[CH2:2]
bonds: broken N1–C2
barrier: 113 ± 2 kJ/mol
reaction energy: -81 ± 2 kJ/mol

reactant: C1=CN(C(=[CH2:1])[NH2:2])C1
product: C1=CN(C([CH3:1])=[NH:2])C1
bonds: broken N2–H3; formed C1–H3
barrier: 235 ± 2 kJ/mol
reaction energy: -33 ± 2 kJ/mol

reactant: C=[C:1]([NH2:2])[N:3]1C=[CH:4]C1
product: C1=[N:3]C[CH2:4]1.C=[C:1]=[NH:2]
bonds: broken C1–N3, N2–H5; formed C4–H5
barrier: 245 ± 2 kJ/mol
reaction energy: +95 ± 2 kJ/mol

reactant: N[C:2](N1[CH:3]=C[CH2:4]1)=[CH2:1]
product: N[C@:2]1([CH3:1])N2[C@H:3]1C=[CH:4]2
bonds: broken C4–H5; formed C1–H5, C2–C3
barrier: 255 ± 2 kJ/mol
reaction energy: +72 ± 2 kJ/mol

reactant: N[C:2](=[CH2:1])[N:3]1C=[CH:4]C1
product: C1=[N:3]C[CH2:4]1.N[C:2]#[CH:1]
bonds: broken C1–H5, C2–N3; formed C4–H5
barrier: 303 ± 2 kJ/mol
reaction energy: +154 ± 2 kJ/mol

* * *

reactant: CC[PH:1][N:2](C(C)SC)[OH:3]
product: CC/[P:1]=[N:2]\C(C)SC.[OH2:3]
bonds: broken P1–H4, N2–O3; formed O3–H4
barrier: 207 ± 3 kJ/mol
reaction energy: -105 ± 3 kJ/mol

reactant: CCP[N:1](C(C)SC)[OH:2]
product: CC[PH]#[N+:1]C(C)SC.[OH-:2]
bonds: broken N1–O2
barrier: 216 ± 9 kJ/mol
reaction energy: +184 ± 9 kJ/mol

reactant: CCP[N:1]([OH:2])[CH:3](C)SC
product: CCP/[N:1]=[C:3](\C)SC.[OH2:2]
bonds: broken N1–O2, C3–H4; formed O2–H4
barrier: 217 ± 3 kJ/mol
reaction energy: -153 ± 3 kJ/mol